Computed reactions and their energies (electronic energies, gas phase; relative to separate molecules; products apart, ions in contact; closed-shell steps only; machine-learned potential)

{
 "reactant": "CCCC1CCOP1",
 "reactions_kcal_mol": [
  {
   "product": "C=CC(CCC)PO",
   "reaction_energy": 7.4,
   "error": 0.6
  },
  {
   "product": "CCCC(=P)CCO",
   "reaction_energy": 27.3,
   "error": 0.6
  },
  {
   "product": "CCC/C=P\\OCC",
   "reaction_energy": 12.2,
   "error": 0.6
  }
 ]
}


{
 "reactant": "CC[C@]12N[C@H](S1)C2=O",
 "reactions_kcal_mol": [
  {
   "product": "CCC1=[NH+]C([S-])C1=O",
   "reaction_energy": 2.6,
   "error": 0.6,
   "type": "ring opening"
  },
  {
   "product": "CCC1([S-])[NH+]=CC1=O",
   "reaction_energy": 6.0,
   "error": 0.6,
   "type": "ring opening"
  },
  {
   "product": "CCC(=S)C(=O)C=N",
   "reaction_energy": -27.5,
   "error": 0.6
  }
 ]
}


{
 "reactant": "N#CO/C(Br)=N\\SCF",
 "reactions_kcal_mol": [
  {
   "product": "N#C[S+](CF)/N=C(\\[O-])Br",
   "reaction_energy": 3.0,
   "error": 0.6,
   "type": "[1,4] shift of a group"
  },
  {
   "product": "FC=S.N#COC(=N)Br",
   "reaction_energy": 7.1,
   "error": 0.6
  }
 ]
}


{
 "reactant": "NCOC(=O)C(=O)NO",
 "reactions_kcal_mol": [
  {
   "product": "C=N.O=C(O)C(=O)NO",
   "reaction_energy": 19.6,
   "error": 0.6
  },
  {
   "product": "O=C1OCNC1(O)NO",
   "reaction_energy": 6.7,
   "error": 0.6
  }
 ]
}


{
 "reactant": "F/C=C1/C=CC1Cl",
 "reactions_kcal_mol": [
  {
   "product": "FC=C=C/C=C/Cl",
   "reaction_energy": 6.9,
   "error": 0.5,
   "type": "ring opening"
  },
  {
   "product": "FC(Cl)C1=CC=C1",
   "reaction_energy": 32.9,
   "error": 0.5,
   "type": "[1,5] shift of a group"
  },
  {
   "product": "F[C@H]1[C@H]2C=C[C@@]12Cl",
   "reaction_energy": 19.9,
   "error": 0.5
  },
  {
   "product": "F[C@H]1[C@H]2C=C(Cl)[C@@H]12",
   "reaction_energy": 16.1,
   "error": 0.5
  },
  {
   "product": "FCC1=CC=C1Cl",
   "reaction_energy": 32.5,
   "error": 0.5,
   "type": "[1,5] hydrogen shift"
  }
 ]
}


{
 "reactant": "COC1=CCN=NC1",
 "reactions_kcal_mol": [
  {
   "product": "C=CC(=C)OC.N#N",
   "reaction_energy": -40.6,
   "error": 0.6,
   "type": "retro-[4+2] cycloaddition"
  },
  {
   "product": "COC1=C[CH-][NH+]=NC1",
   "reaction_energy": 8.0,
   "error": 0.6,
   "type": "[1,2] hydrogen shift"
  },
  {
   "product": "COC12CC=NN1C2",
   "reaction_energy": 9.5,
   "error": 0.6
  },
  {
   "product": "COC1=CCN=[NH+][CH-]1",
   "reaction_energy": 10.7,
   "error": 0.6,
   "type": "[1,2] hydrogen shift"
  },
  {
   "product": "CO[C@H]1C=NN2C[C@H]12",
   "reaction_energy": 14.3,
   "error": 0.6
  },
  {
   "product": "C#COC.C=NN=C",
   "reaction_energy": 62.4,
   "error": 0.6,
   "type": "retro-[4+2] cycloaddition"
  }
 ]
}


{
 "reactant": "CCC(O)C(C)(C)CO",
 "reactions_kcal_mol": [
  {
   "product": "C/C=C\\C(C)(C)CO.O",
   "reaction_energy": 16.3,
   "error": 0.4,
   "type": "loss of water"
  },
  {
   "product": "C=O.CCC(O)C(C)C",
   "reaction_energy": 21.2,
   "error": 0.4,
   "type": "loss of formaldehyde"
  },
  {
   "product": "CC.CC(C)(C=O)CO",
   "reaction_energy": 11.6,
   "error": 0.4,
   "type": "loss of ethane"
  },
  {
   "product": "CC(C)CO.CCC=O",
   "reaction_energy": 15.0,
   "error": 0.4
  },
  {
   "product": "C.CC[C@H](O)[C@@H](C)C=O",
   "reaction_energy": 9.9,
   "error": 0.4,
   "type": "loss of methane"
  }
 ]
}


{
 "reactant": "COC(=O)CCOCO",
 "reactions_kcal_mol": [
  {
   "product": "C=O.COC(=O)CCO",
   "reaction_energy": 15.6,
   "error": 0.4,
   "type": "loss of formaldehyde"
  },
  {
   "product": "C=O.COC(=O)CC=O.[H][H]",
   "reaction_energy": 44.3,
   "error": 0.4
  },
  {
   "product": "CO/C(O)=C/COCO",
   "reaction_energy": 25.5,
   "error": 0.4,
   "type": "[1,3] hydrogen shift"
  },
  {
   "product": "CO.O=C=CCOCO",
   "reaction_energy": 43.3,
   "error": 0.4,
   "type": "loss of methanol"
  },
  {
   "product": "C1COCO1.CO[C]O",
   "reaction_energy": 68.0,
   "error": 0.4
  },
  {
   "product": "C=O.O[C]CCOCO",
   "reaction_energy": 89.2,
   "error": 0.4,
   "type": "loss of formaldehyde"
  }
 ]
}


{
 "reactant": "CC(N)(Br)C1=CC1=O",
 "reactions_kcal_mol": [
  {
   "product": "Br.CC(=N)C1=CC1=O",
   "reaction_energy": 17.8,
   "error": 0.6,
   "type": "loss of hydrogen bromide"
  },
  {
   "product": "CC(N)(Br)C#CC=O",
   "reaction_energy": -3.9,
   "error": 0.6
  },
  {
   "product": "CC(=N)Br.O=C1C=C1",
   "reaction_energy": 21.3,
   "error": 0.6
  }
 ]
}


{
 "reactant": "C/C=C/SNC.NNC1CS1",
 "reactions_kcal_mol": [
  {
   "product": "CC/C=[S+]/NC.N[N-]C1CS1",
   "reaction_energy": 38.6,
   "error": 2.1,
   "type": "hydrogen transfer between molecules"
  }
 ]
}


{
 "reactant": "C[C@H]1[C@H](Cl)C[C@@H](F)C1(C)C",
 "reactions_kcal_mol": [
  {
   "product": "CC1=CCC(F)C1(C)C.Cl",
   "reaction_energy": 14.6,
   "error": 0.7,
   "type": "loss of hydrogen chloride"
  },
  {
   "product": "C[C@H]1C=C[C@@H](F)C1(C)C.Cl",
   "reaction_energy": 18.7,
   "error": 0.7,
   "type": "loss of hydrogen chloride"
  },
  {
   "product": "C[C@H]1[C@H](Cl)C=CC1(C)C.F",
   "reaction_energy": 12.0,
   "error": 0.7,
   "type": "loss of hydrogen fluoride"
  }
 ]
}


{
 "reactant": "C/N=C(/N)ON(C)C",
 "reactions_kcal_mol": [
  {
   "product": "C=NC.CNC(N)=O",
   "reaction_energy": -35.8,
   "error": 0.6
  },
  {
   "product": "C=NC(N)=O.CNC",
   "reaction_energy": -27.5,
   "error": 0.6,
   "type": "loss of dimethylamine"
  }
 ]
}